Calculated relative energies of isomers, kJ/mol (gas phase, no zero-point energy; best shapes found)

C=NC1C/C1=C\N(C)[SiH3]  0
C/N=C\CC#CN(C)[SiH3]  7 ± 3
CN=C=C1CC1N(C)[SiH3]  35 ± 3
C/N=C\C=C\[C]N(C)[SiH3]  61 ± 3
C/N=C\C/C=[C-]/[N+](C)=[SiH2]  123 ± 9
C=[N+]([SiH3])/[C-]=C/C/C=N\C  133 ± 3

CC(C)CC(=S)Cl  0
CC(C)C(Cl)C=S  20 ± 2
CC(C)/C=C(\S)Cl  28 ± 2
CC(C)/C=C(/S)Cl  30 ± 2
C[C@@H]1C[C@](S)(Cl)C1  35 ± 2

CC(=N)NCCO  0
CC(N)NCC=O  43 ± 2
CNC1NCCO1  54 ± 2
CC1NCCON1  179 ± 2
C=CNC(C)NO  202 ± 2
C/C=N/CCON  223 ± 2
C=CNOCCN  249 ± 2

CC(C)C(=O)C#CBr  0
CC(C)C1=C(Br)C1=O  1 ± 2
CC(C)=C(O)C#CBr  24 ± 2
CC1(C)OC1=C=CBr  87 ± 2